Lowest calculated barriers found (electronic energies, gas phase; reactants and products apart; closed-shell steps only)

Reactions of C#CC1=C(N=C)OO1.C=C1C=C(S)O1
1. C=C=C1OOC1(CC1=CC(=S)O1)N=C; activation energy 59 ± 4 kJ/mol, reaction energy -141 ± 4 kJ/mol  (addition)

* * *

Reactions of CNC(=O)CCOC
1. C/N=C(/O)CCOC; activation energy 205 ± 2 kJ/mol, reaction energy +63 ± 2 kJ/mol  ([1,3] hydrogen shift)
2. CN/C(O)=C\COC; activation energy 269 ± 2 kJ/mol, reaction energy +108 ± 2 kJ/mol  ([1,3] hydrogen shift)
3. C=CC(=O)NC.CO; activation energy 284 ± 2 kJ/mol, reaction energy +75 ± 2 kJ/mol  (loss of methanol)
4. CN/C(O)=C/COC; activation energy 296 ± 2 kJ/mol, reaction energy +96 ± 2 kJ/mol  ([1,3] hydrogen shift)
5. COCCC(=N)OC; activation energy 321 ± 2 kJ/mol, reaction energy +78 ± 2 kJ/mol  ([1,3] shift of a group)
6. CNC1(O)CCOC1; activation energy 360 ± 2 kJ/mol, reaction energy +49 ± 2 kJ/mol
7. CCOC.CN=C=O; activation energy 366 ± 2 kJ/mol, reaction energy +81 ± 2 kJ/mol

* * *

Reactions of C=C1CCC1OP
1. CC1=CCC1.O=P; activation energy 150 ± 2 kJ/mol, reaction energy +58 ± 2 kJ/mol
2. POC=C1CCC1; activation energy 218 ± 9 kJ/mol, reaction energy +8 ± 2 kJ/mol  ([1,3] shift of a group)
3. C=C.C=C=COP; activation energy 276 ± 2 kJ/mol, reaction energy +152 ± 2 kJ/mol  (retro-[2+2] cycloaddition)
4. C1C[C@H]2OPC[C@@H]12; activation energy 280 ± 2 kJ/mol, reaction energy -110 ± 2 kJ/mol
5. C=C/C(C)=C/OP; activation energy 329 ± 2 kJ/mol, reaction energy -37 ± 2 kJ/mol
6. C=C(C=O)CCP; activation energy 353 ± 2 kJ/mol, reaction energy -54 ± 2 kJ/mol

* * *

Reactions of C=C/C=C1/CO1.NC(Cl)B1BO1
1. N[C@H](Cl)B1OBC[C@H]1/C=C1/CO1; activation energy 18 ± 4 kJ/mol, reaction energy -303 ± 4 kJ/mol

* * *

Reactions of C=NC1(O)CO1.S=C1C=C1
1. C=NC(=O)COC1C=C1S; activation energy 20 ± 3 kJ/mol, reaction energy -138 ± 3 kJ/mol
2. OC1(NCSC2=C=C2)CO1; activation energy 97 ± 3 kJ/mol, reaction energy +1 ± 3 kJ/mol  (addition)
3. C=NC1(OC2(S)C=C2)CO1; activation energy 151 ± 3 kJ/mol, reaction energy -18 ± 3 kJ/mol  (addition)
4. O[C@]1(/N=C\[C@H]2C=C2S)CO1; activation energy 188 ± 3 kJ/mol, reaction energy -74 ± 3 kJ/mol  (addition)
5. C=N[C@]1(O[C@@H]2CC2=S)CO1; activation energy 213 ± 3 kJ/mol, reaction energy -66 ± 3 kJ/mol  (addition)

* * *

Reactions of CNC(=O)CN
1. C/N=C(/O)CN; activation energy 217 ± 2 kJ/mol, reaction energy +71 ± 2 kJ/mol  ([1,3] hydrogen shift)
2. CNC1(O)CN1; activation energy 270 ± 2 kJ/mol, reaction energy +160 ± 2 kJ/mol
3. CN/C(O)=C\N; activation energy 278 ± 2 kJ/mol, reaction energy +110 ± 2 kJ/mol  ([1,3] hydrogen shift)
4. C[NH2+]/C([O-])=C/N; activation energy 318 ± 2 kJ/mol, reaction energy +191 ± 2 kJ/mol  ([1,3] hydrogen shift)
5. COC(=N)CN; activation energy 319 ± 2 kJ/mol, reaction energy +73 ± 2 kJ/mol  ([1,3] shift of a group)
6. C[NH2+]/C([O-])=C\N; activation energy 334 ± 2 kJ/mol, reaction energy +168 ± 2 kJ/mol  ([1,3] hydrogen shift)
7. CN.CN=C=O; activation energy 392 ± 2 kJ/mol, reaction energy +90 ± 2 kJ/mol  (loss of methylamine)

* * *

Reactions of C=C/N=C1\[C@H](C)[C@H]1CF
1. C/C=N/C1=C(C)C1CF; activation energy 309 ± 3 kJ/mol, reaction energy +38 ± 3 kJ/mol  ([1,5] hydrogen shift)
2. C/C=N/C(/C=C/F)=C/C; activation energy 387 ± 9 kJ/mol, reaction energy -95 ± 3 kJ/mol

* * *

Reactions of CC(=O)OCNC(=O)CN
1. C=NC(=O)CN.CC(=O)O; activation energy 151 ± 3 kJ/mol, reaction energy +119 ± 3 kJ/mol  (loss of acetic acid)
2. CC(=O)OCN/C(O)=C\N; activation energy 292 ± 3 kJ/mol, reaction energy +101 ± 3 kJ/mol  ([1,3] hydrogen shift)
3. C=C(O)OCNC(=O)CN; activation energy 327 ± 3 kJ/mol, reaction energy +106 ± 3 kJ/mol  ([1,3] hydrogen shift)
4. C=C=O.NCC(=O)NCO; activation energy 332 ± 3 kJ/mol, reaction energy +162 ± 3 kJ/mol  (loss of ketene)
5. CC(=O)OC[NH2+]/C([O-])=C\N; activation energy 354 ± 3 kJ/mol, reaction energy +182 ± 3 kJ/mol  ([1,3] hydrogen shift)
6. CC(=O)OCN=C=O.CN; activation energy 389 ± 3 kJ/mol, reaction energy +101 ± 3 kJ/mol  (loss of methylamine)

* * *

Reactions of O=C1CNC(=O)N1
1. O=C1CNC(O)=N1; activation energy 231 ± 2 kJ/mol, reaction energy +76 ± 2 kJ/mol  ([1,3] hydrogen shift)
2. O=C1CN=C(O)N1; activation energy 235 ± 2 kJ/mol, reaction energy +65 ± 2 kJ/mol  ([1,3] hydrogen shift)
3. O=C1N=C(O)CN1; activation energy 238 ± 2 kJ/mol, reaction energy +65 ± 2 kJ/mol  ([1,3] hydrogen shift)
4. O=c1[nH]cc(O)[nH]1; activation energy 331 ± 2 kJ/mol, reaction energy +96 ± 2 kJ/mol  ([1,3] hydrogen shift)
5. NC(=O)CN=C=O; activation energy 345 ± 2 kJ/mol, reaction energy +66 ± 2 kJ/mol
6. NCC(=O)N=C=O; activation energy 370 ± 2 kJ/mol, reaction energy +104 ± 2 kJ/mol
7. N=C1CNC(=O)O1; activation energy 374 ± 2 kJ/mol, reaction energy +73 ± 2 kJ/mol  ([1,3] shift of a group)
8. NC(=O)NC=C=O; activation energy 378 ± 2 kJ/mol, reaction energy +155 ± 2 kJ/mol
9. N=C1NCC(=O)O1; activation energy 408 ± 2 kJ/mol, reaction energy +92 ± 2 kJ/mol  ([1,3] shift of a group)
10. CNC(=O)N=C=O; activation energy 460 ± 2 kJ/mol, reaction energy +59 ± 2 kJ/mol

* * *

Reactions of CB(S)[C@](O)(Cl)C(=O)[C@H](C)N
1. CB(S)C(=O)C(=O)C(C)N.Cl; activation energy 149 ± 3 kJ/mol, reaction energy +70 ± 3 kJ/mol  (loss of hydrogen chloride)
2. CB(S)C(O)(Cl)/C(O)=C(/C)N; activation energy 319 ± 3 kJ/mol, reaction energy +37 ± 3 kJ/mol  ([1,3] hydrogen shift)
3. C=CN.CB(S)C(O)(Cl)C=O; activation energy 346 ± 3 kJ/mol, reaction energy +120 ± 3 kJ/mol

* * *

Reactions of CC(C)[C@H](F)[C@](C)(S)N(C)O
1. C=N[C@@](C)(S)[C@@H](F)C(C)C.O; activation energy 269 ± 3 kJ/mol, reaction energy -94 ± 3 kJ/mol  (loss of water)

* * *

Reactions of O=C(Cc1ccncc1)NCCCl
1. C=CNC(=O)Cc1ccncc1.Cl; activation energy 269 ± 4 kJ/mol, reaction energy +74 ± 4 kJ/mol  (loss of hydrogen chloride)
2. Cc1ccncc1.O=C=NCCCl; activation energy 365 ± 4 kJ/mol, reaction energy +81 ± 4 kJ/mol
3. C=CCl.NC(=O)Cc1ccncc1; activation energy 390 ± 4 kJ/mol, reaction energy +95 ± 4 kJ/mol
4. C=NC(=O)Cc1ccncc1.CCl; activation energy 454 ± 4 kJ/mol, reaction energy +150 ± 4 kJ/mol  (loss of chloromethane)